Substituent effects on [R]c1ccco1 with methanethiol (addition), calculated (gas phase, no zero-point energy; relative to separate molecules; lowest routes found; from a machine-learned potential, ±0.7 kcal/mol)

R = carboxymethyl: CS.O=C(O)Cc1ccco1 → CS[C@H]1C=C[C@H](CC(=O)O)O1

| R | barrier (kcal/mol) | reaction energy (kcal/mol) |
|---|---|---|
| bromo | 38.2 | -11.5 |
| difluoromethyl | 38.3 | -7.2 |
| H | 38.8 | -3.9 |
| cyclobutyl | 38.9 | -3.7 |
| allyl | 39.0 | -3.6 |
| cyclopropyl | 39.2 | -3.1 |
| amino | 39.3 | -4.4 |
| carboxymethyl | 39.3 | -5.6 |
| oxiranyl | 39.4 | -4.2 |
| carboxy | 39.4 | -1.4 |
| silyl | 39.6 | 0.5 |
| phenoxy | 40.8 | -11.1 |
| propynyl | 41.1 | 0.6 |